Easiest reactions found, calculated (electronic energies, gas phase; relative to separate molecules; products apart, ions in contact; from a machine-learned potential)

product, reaction energy, barrier (kcal/mol)

C#CC(=C)CS.Nc1noc(Cl)n1
C=C(/C=C/n1oc(Cl)nc1=N)CS	-17.5 ± 0.9	37.2 ± 1.0  (addition)
NC12C=C=C(CS)CN1OC(Cl)=N2	13.0 ± 0.9	46.0 ± 0.9  ([4+2] cycloaddition)
CC(=C=CNc1noc(Cl)n1)CS	-20.6 ± 0.9	51.6 ± 0.9  (addition)
C#CC(=C)C=[SH+].NC1=NOC(Cl)[N-]1	49.3 ± 2.2	51.9 ± 0.9  (hydrogen transfer between molecules)
CNC(C)(F)F
C/N=C(/C)F.F	15.5 ± 0.4	44.7 ± 0.4  (loss of hydrogen fluoride)
C=C(F)NC.F	24.7 ± 0.4	47.8 ± 0.4  (loss of hydrogen fluoride)
C/N=C(\C)F.F	16.5 ± 0.4	49.7 ± 0.4  (loss of hydrogen fluoride)
C=C(F)F.CN	37.1 ± 0.4	76.6 ± 0.4  (loss of methylamine)
CC(=N)F.CF	21.1 ± 0.4	96.9 ± 0.4  (loss of fluoromethane)
C=NC(C)(F)F.[H][H]	35.5 ± 0.4	103.4 ± 0.5  (loss of hydrogen)
CC(C)(F)NF	45.9 ± 0.4	107.6 ± 0.5
C.CN=C(F)F	23.3 ± 0.4	108.9 ± 0.4  (loss of methane)